Isomers by computed energy, kcal/mol (electronic energies, gas phase; best shapes found; from a machine-learned potential, ±0.6 kcal/mol)

| isomer | energy |
|---|---|
| CCC(C)CNC=N | 0.0 |
| CCC(C)(C=N)CN | 6.8 |
| CC[C@@]1(C)CN[C@H]1N | 14.1 |

---

| isomer | energy |
|---|---|
| CCC(N)(OC)C(=O)[SiH3] | 0.0 |
| CO[C@@]1(N)[C@@H](C)[C@]1(O)[SiH3] | 16.6 |
| CCC(N)(OC)C(O)=[SiH2] | 26.6 |